Calculated reaction energies (gas phase, no zero-point energy; reactants and products apart; closed-shell steps only)

C[O:3][C:1](CO)(CCO)[OH:2] → C[OH:3].OCC[C:1](CO)=[O:2] (loss of methanol): broken C1–O3, O2–H4; formed O3–H4; ΔE 10.1 ± 0.4 kcal/mol

COC(O)(CO)[CH2:1][CH2:2][OH:3] → COC(O)(CO)[CH:1]=[CH2:2].[OH2:3] (loss of water): broken C1–H4, C2–O3; formed O3–H4; ΔE 14.5 ± 0.4 kcal/mol

COC(O)(CC[OH:3])[CH2:1][OH:2] → COC1(O)CC[O:3][CH2:1]1.[OH2:2] (loss of water): broken C1–O2, O3–H4; formed C1–O3, O2–H4; ΔE 9.2 ± 0.4 kcal/mol

CO[C:1](CO)([OH:2])[CH2:3]CO → CO[C:1](CO)=[O:2].OC[CH3:3] (loss of ethanol): broken C1–C3, O2–H4; formed C3–H4; ΔE -0.3 ± 0.4 kcal/mol


Cn1occon1[CH3:1].NC(C(O)=[CH2:2])=[O:3] → Cn1occon1[CH2:1][CH2:2]/C(O)=C(/N)[OH:3] (addition): broken C1–H4; formed C1–C2, H4–O3; ΔE 8.6 ± 1.0 kcal/mol